Lowest calculated barriers found (gas phase, no zero-point energy; products apart; closed-shell steps only)

# O=CC1(Cl)CC=NOC1
* Cl.O=CC1=CC=NOC1, barrier 58.5 ± 0.6 kcal/mol   ΔE = 11.8 ± 0.6 kcal/mol  (loss of hydrogen chloride)
* C=C(Cl)C=O.C=CN=O, barrier 62.6 ± 0.7 kcal/mol   ΔE = 45.3 ± 2.1 kcal/mol  (retro-[4+2] cycloaddition)
* O[C@H]1N2C=C[C@]1(Cl)CO2, barrier 70.8 ± 0.7 kcal/mol   ΔE = 17.6 ± 0.6 kcal/mol
* O=CC1(Cl)C[C]NOC1, barrier 79.2 ± 0.7 kcal/mol   ΔE = 32.5 ± 0.6 kcal/mol  ([1,2] hydrogen shift)
* CC(Cl)(C=O)/C=C\N=O, barrier 98.0 ± 0.6 kcal/mol   ΔE = 23.1 ± 0.7 kcal/mol